O/C=C/CCl with 8 partners: lowest computed barriers found (gas phase, electronic energies; relative to separate molecules; products apart, ions in contact; machine-learned potential, ±2 kJ/mol)

| partner | products | barrier (kJ/mol) | reaction energy (kJ/mol) |
|---|---|---|---|
| ozone | O[C@H]1OOO[C@@H]1CCl | 4 | -250 |
| dimethylborane | CB(C)C(CO)CCl | 18 | -122 |
| hydrazine | C=CC=O.N[NH3+].[Cl-] | 34 | -56 |
| formonitrile oxide | O[C@H]1ON=C[C@@H]1CCl | 52 | -207 |
| vinyl alcohol | C[C@H](O)[C@@H](C=O)CCl | 87 | -127 |
| cyclopentadiene | O[C@H]1[C@H](CCl)[C@H]2C=C[C@@H]1C2 | 98 | -113 |
| methanethiol | CSC(O)CCCl | 171 | -98 |
| silane | [H][H].[SiH3]O/C=C/CCl | 174 | -61 |